Calculated reactions, lowest barriers found (gas phase, no zero-point energy; products apart; from a machine-learned potential, ±0.5 kcal/mol)

Start: CC1(Cl)NCCO1

| product | barrier (kcal/mol) | reaction energy (kcal/mol) | kind |
|---|---|---|---|
| CC1=NCCO1.Cl | 9.3 | 6.4 | loss of hydrogen chloride |
| CC(=O)NCCCl | 51.1 | -15.1 |  |
| C=C(Cl)NCCO | 63.1 | 17.7 |  |
| C/C(Cl)=N/CCO | 66.9 | 6.6 |  |